Isomers, calculated energies in kcal/mol (gas phase, electronic energies; best shapes found; ±0.6 kcal/mol)

isomer,energy
COCC1CO[SiH2]C1=O,0.0
O=C[C@H]1COC[C@@]1(O)[SiH3],24.6
COC/C(=C\O)C(=O)[SiH3],30.2
COCC(C=O)C(=O)[SiH3],33.8